[1,2] hydrogen shift, calculated (gas phase, no zero-point energy; closed-shell steps only)

(barrier; kJ/mol)
CN(O)C1(CCl)CCCO1>>C[NH+]([O-])C1(CCl)CCCO1  195 ± 3
Cc1ccc(CN[O-])cc1>>Cc1ccc(C[N-]O)cc1  137 ± 3
CCOCC1CN1C>>CCOCC1[CH-][NH+]1C  272 ± 2
CC[C@@H](C)[C@@H]1CNNS1>>CC[C@@H](C)[C@@H]1C[NH2+][N-]S1  282 ± 3
CCCN[O-]>>CCC[N-]O  146 ± 1
Nc1ccc(CN[O-])cc1>>Nc1ccc(C[N-]O)cc1  146 ± 3
CCCC1=NNCO1>>CCCC1=[NH+][N-]CO1  279 ± 3
[O-]NCc1cccs1>>O[N-]Cc1cccs1  158 ± 2
CC1(C(=O)CNO)CCOC1>>CC1(/C([O-])=C/[NH2+]O)CCOC1  266 ± 3